Isomers by computed energy, kcal/mol (electronic energies, gas phase; best shapes found; machine-learned potential)

CCC1(CC)CCC1=O  0.0
C/C=C(/CC)CCC=O  3.6 ± 0.4
CCC1(CC)CC1C=O  6.4 ± 0.4
CCC1(CC)CC=C1O  15.0 ± 0.4

---

C=C(/C(C=S)=N\N)C(C)O  0.0
C/C(=C(/C=S)N=N)C(C)O  13.2 ± 0.7
C=C(C1=CSN1N)C(C)O  23.8 ± 0.7
C[C@H]1O[C@@]1(C)C1=CSN1N  31.0 ± 0.7

---

C=C1C[C@H](C)[C@H](N)C=C1C  0.0
CC1=C[C@H]2N[C@]1(C)C[C@@H]2C  1.6 ± 0.7
C=C1C[C@H](C)[C@H](N)CC1=C  4.3 ± 0.7
C=C1C[C@H](C)[C@@H]2N[C@@H]2[C@H]1C  16.0 ± 0.7
C=C(CCC)/C(C)=C\C=N  18.1 ± 0.7
C=C(C)C(=C)CC(C)C=N  18.7 ± 0.7

---

S=CC1=CCSC1  0.0
C=CC1=CCSS1  1.6 ± 0.5
C=C1[C@@H]2CSS[C@H]12  21.9 ± 0.5
C=CC(=C)C=S=S  22.3 ± 0.5
C=C1[C@H](C=S)[C@@H]1S  40.6 ± 0.5
C=C=CC1CS1=S  42.6 ± 0.5

---

C[C@H]1CC[C@]12NNCO2  0.0
C=C/C(=C/C)OCNN  13.1 ± 0.6
C=C/C(=C\C)OCNN  14.7 ± 0.6
CC1CC=C1OCNN  18.4 ± 0.6

---

CSC(O)/C(F)=N/C=O  0.0
CSC(O)/C(F)=C\N=O  56.3 ± 0.6
CS[C@H](O)[C@@]1(F)[C@H]2ON21  83.2 ± 0.6